Partners for COC(=O)OC: lowest computed barriers found (gas phase, electronic energies; relative to separate molecules; from a machine-learned potential, ±0.5 kcal/mol)

barrier and reaction energy in kcal/mol
2-methoxybutadiene → COC1=CCOC(OC)(OC)C1   43   -2
cyclopentadiene → COC(O)(OC)C1C=CC=C1   43   7
dimethylborane → COC(OC)OB(C)C   12   -31
methyl azide → COC1(OC)ON=NN1C   37   20
methyl vinyl ether → COC1CC(OC)(OC)O1   51   8
hydrogen bromide → COC(O)(Br)OC   16   9